Calculated barriers (gas phase, electronic energies; relative to separate molecules; closed-shell steps only)

Reactions of CCCC(=S)S.CP1CCC1=O
* CCCC(=S)SC1(O)CCP1C, Ea = 11 ± 1 kcal/mol  (addition)
* CCC(C(=O)P(C)CC)C(=S)S, Ea = 69 ± 1 kcal/mol


Reactions of COCCC1(OC)CCN1
* CO.COCCC1=NCC1, Ea = 54 ± 1 kcal/mol  (loss of methanol)
* C=C(CCOC)OC.C=N, Ea = 63 ± 2 kcal/mol  (retro-[2+2] cycloaddition)


Reactions of N#CC(CN)(CN)CNN
* N=C1NNCC1(CN)CN, Ea = 64 ± 1 kcal/mol
* N.N#CC(C=N)(CN)CN, Ea = 67 ± 1 kcal/mol  (loss of ammonia)
* NCC1(CNN)[C]NNC1, Ea = 91 ± 1 kcal/mol


Reactions of CC(=S)C(C)CN
* C/C=C(/C)S.C=N, Ea = 36 ± 1 kcal/mol
* C=CCN.CC=S, Ea = 71 ± 2 kcal/mol
* C[C@@H]1CN[C@]1(C)S, Ea = 78 ± 1 kcal/mol
* C=N.CCC(C)=S, Ea = 96 ± 1 kcal/mol


Reactions of COC/[O+]=C/CCO
* C=[O+]COCCCO, Ea = 28 ± 1 kcal/mol  ([1,5] hydrogen shift)
* C1=[O+]COC1.CCO, Ea = 56 ± 1 kcal/mol  (loss of ethanol)
* C/C(CCO)=[O+]\CO, Ea = 88 ± 1 kcal/mol


Reactions of O[C@@]12C[C@@H]1SN=C2Cl
* OC1=C(Cl)N=S=CC1, Ea = 14 ± 1 kcal/mol  (ring opening)
* OC1=CCSN=C1Cl, Ea = 46 ± 2 kcal/mol
* CC1SN=C(Cl)C1=O, Ea = 71 ± 1 kcal/mol
* O=C1CCSN=C1Cl, Ea = 74 ± 1 kcal/mol


Reactions of C=C=C(F)Cl
* FC#CCCl, Ea = 65 ± 1 kcal/mol  ([1,3] shift of a group)
* FCC#CCl, Ea = 71 ± 1 kcal/mol  ([1,3] shift of a group)
* FC1=C(Cl)C1, Ea = 81 ± 2 kcal/mol
* C#CC(F)Cl, Ea = 86 ± 1 kcal/mol  ([1,3] hydrogen shift)


Reactions of C=C(O)O[C@@H]1C[C@H]1N
* C=CC(N)CC(=O)O, Ea = 40 ± 1 kcal/mol
* C=C=O.N[C@@H]1C[C@H]1O, Ea = 49 ± 1 kcal/mol  (loss of ketene)
* CC(=O)O.NC1C=C1, Ea = 52 ± 1 kcal/mol  (loss of acetic acid)
* CC(=O)O[C@@H]1C[C@H]1N, Ea = 54 ± 1 kcal/mol  ([1,3] hydrogen shift)
* CC(=O)O.NC1=CC1, Ea = 54 ± 1 kcal/mol  (loss of acetic acid)
* C=C(O)OCCC=N, Ea = 55 ± 1 kcal/mol


Reactions of COC(C#N)(N=N)C(=O)CN
* COC(=C=N)C(=O)CN.N#N, Ea = 12 ± 1 kcal/mol  (loss of nitrogen)
* CO/C(C#N)=C(\O)CN.N#N, Ea = 13 ± 1 kcal/mol  (loss of nitrogen)
* C=O.N#C/C(=N\N)C(=O)CN, Ea = 48 ± 1 kcal/mol  (loss of formaldehyde)
* C=O.N#C/C(N=N)=C(\O)CN, Ea = 61 ± 1 kcal/mol  (loss of formaldehyde)
* COC(=C=N)N=N.NC=C=O, Ea = 73 ± 1 kcal/mol


Reactions of BC1=COC1.CC1(Br)CC1=O
* CC(Br)(BC1=COC1)CC=O, Ea = 19 ± 1 kcal/mol
* B[C@@H]1CO[C@H]1OC1=C[C@]1(C)Br, Ea = 37 ± 1 kcal/mol  (addition)
* BC1=CO[C@@H]1O[C@@H]1C[C@@]1(C)Br, Ea = 38 ± 1 kcal/mol  (addition)


Reactions of FCC1=NCN1
* C=NC(=N)CF, Ea = 26 ± 1 kcal/mol  (ring opening)
* C=N.N#CCF, Ea = 49 ± 2 kcal/mol  (retro-[2+2] cycloaddition)


Reactions of CSc1csc(O)n1
* CSc1csc(=O)[nH]1, Ea = 43 ± 1 kcal/mol  ([1,3] hydrogen shift)
* CS/C(=C/S)N=C=O, Ea = 67 ± 1 kcal/mol
* C[C@@]12N=C(O)S[C@@H]1S2, Ea = 72 ± 2 kcal/mol
* C=[S+]C1=CSC(O)[N-]1, Ea = 95 ± 1 kcal/mol  ([1,5] hydrogen shift)